Calculated reaction energies (electronic energies, gas phase; products apart; closed-shell steps only)

N#CCOC=O
* N#CCO.[C-]#[O+], ΔE = +0.43 ± 0.02 eV
* C=C=N.O=C=O, ΔE = -0.01 ± 0.02 eV
* O=COC1=NC1, ΔE = +1.75 ± 0.02 eV
* C=O.[C-]#[N+]C=O, ΔE = +2.15 ± 0.02 eV
* C=C=NOC=O, ΔE = +2.53 ± 0.02 eV
* N#C[C@H]1O[C@@H]1O, ΔE = +1.15 ± 0.02 eV
* O=C1N[C]CO1, ΔE = +0.90 ± 0.02 eV
* C=O.N#CC=O, ΔE = +1.57 ± 0.02 eV
* N#CC=O.[CH]O, ΔE = +4.04 ± 0.02 eV
NC(=S)OC=S
* N=C=S.O=CS, ΔE = +0.32 ± 0.02 eV
* NC(=S)SC=O, ΔE = -0.42 ± 0.02 eV
* N=C(S)OC=S, ΔE = +0.54 ± 0.02 eV
Cc1ccc(C2C[O+]2[B-](F)(F)F)cc1
* Cc1ccc(C(CF)OB(F)F)cc1, ΔE = -0.34 ± 0.04 eV
CC#CC(P)OCC
* CC=C=CP.CC=O, ΔE = +0.10 ± 0.03 eV
* CC#CC=P.CCO, ΔE = +0.42 ± 0.02 eV
* C=C.CC#CC(O)P, ΔE = +0.86 ± 0.02 eV
* C=C=C=CP.CCO, ΔE = +1.00 ± 0.03 eV
CO/N=C(\C)C(O)OC#N
* CO/N=C(\C)C=O.N=C=O, ΔE = -0.65 ± 0.03 eV
* CO/N=C(\C)C=O.N#CO, ΔE = +0.42 ± 0.03 eV
C=C1C(=O)OC/C1=N/C
* C=NC1=C(C)C(=O)OC1, ΔE = -0.29 ± 0.03 eV
* C=N[C@]12COC(=O)[C@H]1C2, ΔE = +0.44 ± 0.03 eV
* C=C1C(=O)OC=C1NC, ΔE = +0.06 ± 0.03 eV
* C/N=C(/C=O)C(C)=C=O, ΔE = +0.76 ± 0.03 eV
* C=N[C@]12CO[C@@]1(O)C2=C, ΔE = +3.11 ± 0.03 eV
CC[C@H]1[C@@H](C)CN1C
* C/C=C\CC.C=NC, ΔE = +0.72 ± 0.02 eV
C=CNN(CF)C(S)NC
* C=CNN(CF)C([S-])[NH2+]C, ΔE = +0.52 ± 0.03 eV
* CC=N.CNC(S)/N=C/F, ΔE = -0.41 ± 0.03 eV
* CC=N.CN/C(S)=N/CF, ΔE = -0.89 ± 0.03 eV
* CC=N.CNC(S)/N=C\F, ΔE = -0.41 ± 0.03 eV
* CN/C=N\CF.N=CCS, ΔE = -0.36 ± 0.03 eV